Retro-[2+2] cycloaddition, calculated (gas phase, no zero-point energy; products apart; closed-shell steps only; from a machine-learned potential)

barrier, reaction energy in kJ/mol
- COC(C)C1CSC1 → C=CC(C)OC.C=S: 247 ± 9, 126 ± 2
- O=C=C=NC1CNC1=O → C=CN=C=C=O.N=C=O: 203 ± 3, 20 ± 3
- C[C@H]1S[C@@H](CO)C1=N → CC=C=N.OCC=S: 257 ± 2, 160 ± 2
- CN(C=O)C1NOC1(C)C → CC(C)=O.CN(C=N)C=O: 181 ± 9, -170 ± 3
- CC[C@H]1CN[C@@]1(Cl)Br → C=CCC.N=C(Cl)Br: 292 ± 9, 72 ± 2
- C[C@H]1O[C@](C)(Br)N1C=C=O → C/C=N/C=C=O.CC(=O)Br: 164 ± 3, -13 ± 3